Computed reactions and their energies (gas phase, electronic energies; products apart; closed-shell steps only; from a machine-learned potential, ±3 kJ/mol)

{"reactant": "CC#CC(=O)ONCC", "reactions_kj_mol": [{"product": "CC#CC(=O)O.CC=N", "reaction_energy": -99}, {"product": "CC=C=C=O.CCN=O", "reaction_energy": 164}, {"product": "C#CC.CCN1OC1=O", "reaction_energy": 128}, {"product": "CC1=C=C(O)ONCC1", "reaction_energy": 84}]}

* * *

{"reactant": "O=C(F)/C(O)=N\\CO", "reactions_kj_mol": [{"product": "F.O=C1OCN=C1O", "reaction_energy": -37, "type": "loss of hydrogen fluoride"}, {"product": "OC1=NCOC1(O)F", "reaction_energy": -31}]}